Calculated reaction path (electronic energies, gas phase; ±0.6 kcal/mol)

COC[O+](C[SiH3])COC → COC[O+](COC)[SiH2]C

Reactant (Å):
C 0.746 2.331 2.176
O 0.689 1.132 1.390
C -0.328 1.170 0.480
O -0.149 -0.039 -0.318
C -1.375 -0.446 -1.055
Si -2.557 -1.430 0.075
H -0.176 2.460 2.742
H 1.579 2.201 2.856
H 0.918 3.197 1.538
H -0.274 2.034 -0.196
H -1.323 1.085 0.923
H -1.006 -1.084 -1.855
H -1.803 0.456 -1.495
H -3.711 -1.757 -0.771
H -2.932 -0.571 1.208
H -1.819 -2.615 0.529
C 1.117 0.035 -1.238
O 1.377 -1.187 -1.676
C 2.097 -2.024 -0.745
H 0.805 0.685 -2.051
H 1.844 0.468 -0.556
H 1.499 -2.188 0.149
H 2.270 -2.960 -1.261
H 3.044 -1.552 -0.490

Transition state (Å), 35.9 kcal/mol above it:
C 0.906 2.442 2.197
O 0.804 1.261 1.408
C -0.124 1.408 0.390
O -0.081 0.238 -0.389
C -1.757 -0.878 -0.870
Si -2.436 -1.841 0.466
H -0.043 2.666 2.686
H 1.663 2.250 2.948
H 1.207 3.295 1.585
H 0.099 2.288 -0.228
H -1.145 1.492 0.781
H -1.144 -1.385 -1.607
H -2.277 0.010 -1.205
H -3.034 -1.853 -1.004
H -3.364 -1.201 1.392
H -1.813 -3.120 0.782
C 1.009 0.202 -1.352
O 1.163 -1.090 -1.768
C 1.926 -1.892 -0.861
H 0.728 0.808 -2.212
H 1.892 0.599 -0.847
H 1.446 -1.936 0.117
H 1.979 -2.883 -1.297
H 2.930 -1.484 -0.755

Product (Å), at -47.5 kcal/mol:
C 0.648 1.206 2.978
O 0.435 0.524 1.735
C -0.252 1.307 0.841
O -0.386 0.525 -0.365
C -2.019 -0.879 -2.281
Si -1.616 -0.762 -0.497
H -0.304 1.427 3.460
H 1.228 0.535 3.600
H 1.204 2.131 2.814
H 0.286 2.218 0.569
H -1.267 1.545 1.164
H -1.174 -1.247 -2.860
H -2.344 0.082 -2.679
H -2.842 -1.584 -2.408
H -2.649 -0.155 0.346
H -1.038 -1.956 0.118
C 0.888 0.368 -1.216
O 1.142 -0.932 -1.396
C 1.939 -1.556 -0.365
H 0.617 0.834 -2.156
H 1.640 0.916 -0.651
H 1.431 -1.498 0.594
H 2.061 -2.587 -0.674
H 2.907 -1.063 -0.314

Changing bonds at start, saddle and product (Å; atoms numbered as listed): O4–C5 1.49, 2.07, 2.88; Si6–H14 1.47, 1.59, 2.41; O4–Si6 2.81, 3.26, 1.79; C5–H14 2.69, 1.61, 1.09